Calculated reaction energies (electronic energies, gas phase; reactants and products apart; closed-shell steps only; ±3 kJ/mol)

**C=C(O)C(Br)C(=O)O**
  C/C(O)=C/Br.O=C=O   ΔE = -46 kJ/mol  (loss of carbon dioxide)
  C/C(O)=C\Br.O=C=O   ΔE = -27 kJ/mol  (loss of carbon dioxide)
  O=C(O)/C=C(/O)CBr   ΔE = -25 kJ/mol  ([1,3] shift of a group)
  C=C=O.OC(O)=CBr   ΔE = +167 kJ/mol  (loss of ketene)
  O=C1CC(O)(O)C1Br   ΔE = +68 kJ/mol
  C=C1OC(=O)C1Br.O   ΔE = +118 kJ/mol  (loss of water)
  CC(=O)C(Br)C(=O)O   ΔE = -32 kJ/mol  ([1,3] hydrogen shift)
  C=C(O)C(Br)=C(O)O   ΔE = +74 kJ/mol  ([1,3] hydrogen shift)
  C=C(O)CBr.O=C=O   ΔE = -31 kJ/mol  (loss of carbon dioxide)
  C=C=O.O=C(O)CBr   ΔE = +74 kJ/mol  (loss of ketene)
**CC1=CSC1.N/C=C(\Cl)Br**
  C[C@@H]1CS[C@H]1[C@@](Cl)(Br)C=N   ΔE = -120 kJ/mol  (addition)
  CC1=CS[C@@H]1[C@@H](N)[C@H](Cl)Br   ΔE = -106 kJ/mol  (addition)
**O=CC=C=C=S.OC1NC=CO1**
  O[C@@H]1N[C@H]2OC=CC(=C=S)[C@H]2O1   ΔE = -196 kJ/mol  ([4+2] cycloaddition)
**CC(C)=C1NCSC1C**
  C=NC(=C(C)C)C(C)S   ΔE = +68 kJ/mol
  C[C@@H]1SCN2[C@@H]1C2(C)C   ΔE = +52 kJ/mol
  C=C(C)/C(=C/C)NCS   ΔE = +74 kJ/mol
**C/C(=C/O)CN.Cc1cc(C)on1**
  CC1=NO[C@@](C)([C@](C)(C=O)CN)C1   ΔE = -26 kJ/mol  (addition)
  CC1=C=C(C)N(C(C)(CN)CO)O1   ΔE = +187 kJ/mol  (addition)
**C[C@@H]1[C@H](S)CC[C@@]1(C)O**
  CC[C@@](C)(O)[C@H](C)C=S   ΔE = +66 kJ/mol
  CCC(C)(O)CCC=S   ΔE = +67 kJ/mol
  CCC(S)CCC(C)=O   ΔE = +11 kJ/mol